Hydrogen shift, calculated barrier and reaction energy (electronic energies, gas phase; closed-shell steps only; machine-learned potential)

barrier, reaction energy in eV
CC1NCPC1=O>>CC1[NH2+]CP=C1[O-]  1.66 ± 0.02  0.88 ± 0.02
B[C@H]1N[C@@H](N)N(C)N1>>[BH2-]=C1NC(N)[NH+](C)N1  2.06 ± 0.02  1.06 ± 0.02
CN1C=C(F)C(=O)C1>>C[N+]1=CC(F)C([O-])=C1  2.42 ± 0.03  0.96 ± 0.02
CN1CN=CCC1(C)C>>C[NH+]1C[N-]C=CC1(C)C  2.46 ± 0.03  1.54 ± 0.03
O=C(Br)C1CNCO1>>[O-]/C(Br)=C1/C[NH2+]CO1  3.05 ± 0.02  1.92 ± 0.02
CN1N=COC(F)C1=O>>C[N+]1=NCOC(F)=C1[O-]  3.13 ± 0.03  2.11 ± 0.09
NSN1CCNCN1>>NSN1[CH-]C[NH2+]CN1  3.30 ± 0.03  3.08 ± 0.03
CC1NCCC(C)(C)O1>>CC1[NH2+]C[CH-]C(C)(C)O1  3.52 ± 0.03  3.38 ± 0.03
C[C@H]1CC[C@@H](c2ccc(N)cc2)C1>>C[C@H]1CC[C@@H](C2=CCC(=N)C=C2)C1  3.57 ± 0.04  1.13 ± 0.04